Calculated reactions (gas phase, no zero-point energy; closed-shell steps only; machine-learned potential, ±0.8 kcal/mol)

COC1=C(C)NCC([CH:2]=[CH2:1])[SiH2:3]1 → COC1=C(C)NC[C@@H]2[C@@H:2]([CH3:1])[Si@H:3]12 (rearrangement): broken Si3–H4; formed C1–H4, C2–Si3; activation energy 57.1 kcal/mol; reaction energy +10.9 kcal/mol

C=C[CH:1]1[SiH2]C(OC)=C(C)[NH:3][CH2:2]1 → C=C[CH2:1][SiH2]/C(OC)=C(/C)[N:3]=[CH2:2] (rearrangement): broken C1–C2, N3–H4; formed C1–H4; activation energy 100.5 kcal/mol; reaction energy +14.4 kcal/mol